Calculated barriers (gas phase, no zero-point energy; closed-shell steps only; machine-learned potential, ±0.6 kcal/mol)

{
  "reactant": "C=C1CC(N)=NN1C",
  "reactions_kcal_mol": [
    {
      "product": "C=C1CC(=N)NN1C",
      "barrier": 57.9,
      "type": "[1,3] hydrogen shift"
    },
    {
      "product": "CN1N2C(=N)CC12C",
      "barrier": 97.2
    },
    {
      "product": "C=C(C)N(C)N=C=N",
      "barrier": 101.6
    }
  ]
}